Calculated reaction energies (gas phase, no zero-point energy; reactants and products apart; closed-shell steps only)

reactant: CN1SC(=[CH2:1])[NH:2]1.Oc1n[cH:3][cH:4]s1
product: CN1SC([CH2:1][CH:4]2SC(O)=N[CH2:3]2)=[N:2]1
bonds: broken N2–H5; formed C1–C4, H5–C3
reaction energy: -28.7 ± 0.8 kcal/mol

reactant: CN1N[C:2](=[CH2:1])S1.O[c:3]1nc[cH:4]s1
product: CN1N[C@@:2]2(S1)[CH2:1][C@@H:4]1C=N[C@@:3]2(O)S1
bonds: formed C1–C4, C2–C3
reaction energy: -7.0 ± 0.8 kcal/mol

reactant: C[C:2]1(C(O)=[CH2:1])CC[CH2:3][O:4]1
product: C/[C:2](CC[CH:3]=[O:4])=C(\O)[CH3:1]
bonds: broken C2–O4, C3–H5; formed C1–H5
reaction energy: 2.7 ± 0.4 kcal/mol

reactant: CC1(C(=[CH2:1])[OH:2])CCCO1
product: CC1(C([CH3:1])=[O:2])CCCO1
bonds: broken O2–H3; formed C1–H3
reaction energy: -10.1 ± 0.4 kcal/mol

reactant: C=C(O)[C:1]1([CH3:2])CCC[O:3]1
product: C=C(O)[C:1](CCC[OH:3])=[CH2:2]
bonds: broken C1–O3, C2–H4; formed O3–H4
reaction energy: 13.0 ± 0.4 kcal/mol

reactant: CC1([C:2](=[CH2:1])[OH:3])CCCO1
product: CC1([C:2]#[CH:1])CCCO1.[OH2:3]
bonds: broken C1–H4, C2–O3; formed O3–H4
reaction energy: 33.1 ± 0.4 kcal/mol

reactant: C=[C:1]([OH:2])[C:3]1(C)CCCO1
product: C=[C:1]=[O:2].C[CH:3]1CCCO1
bonds: broken C1–C3, O2–H4; formed C3–H4
reaction energy: 20.2 ± 0.4 kcal/mol

reactant: CC1([C:2](O)=[CH2:1])C[CH2:3]CO1
product: C[C@@]12C[C@@H:3](CO1)[C@@:2]2(O)[CH3:1]
bonds: broken C3–H4; formed C1–H4, C2–C3
reaction energy: 14.9 ± 0.4 kcal/mol

reactant: CC([O:3][NH:2][CH2:1]C(F)F)=[O:4]
product: CC(=[O:3])[OH:4].FC(F)[CH:1]=[NH:2]
bonds: broken C1–H5, N2–O3; formed O4–H5
reaction energy: -21.0 ± 0.6 kcal/mol

reactant: FC(F)CNOC([CH3:1])=[O:2]
product: FC(F)CNOC(=[CH2:1])[OH:2]
bonds: broken C1–H3; formed O2–H3
reaction energy: 25.5 ± 0.6 kcal/mol

reactant: O=[C:2]([O:1]NCC(F)F)[CH3:3]
product: FC(F)CN[OH:1].O=[C:2]=[CH2:3]
bonds: broken O1–C2, C3–H4; formed O1–H4
reaction energy: 37.6 ± 0.6 kcal/mol

reactant: CC[CH2:1][NH:2][O:3]C(C)=[O:4]
product: CC(=[O:3])[OH:4].CC[CH:1]=[NH:2]
bonds: broken C1–H5, N2–O3; formed O4–H5
reaction energy: -24.0 ± 0.6 kcal/mol

reactant: CC([O:3][NH:2][CH2:1][CH2:5]C)=[O:4]
product: CC(=[O:3])[O:4][CH2:1][NH:2][CH2:5]C
bonds: broken C1–C5, N2–O3; formed C1–O4, N2–C5
reaction energy: -28.0 ± 0.6 kcal/mol

reactant: CCC[NH:1]O[C:2](C)=[O:3]
product: CCC[N:1]1O[C:2]1(C)[OH:3]
bonds: broken N1–H4; formed N1–C2, O3–H4
reaction energy: 19.9 ± 0.6 kcal/mol

reactant: CCCNOC([CH3:1])=[O:2]
product: CCCNOC(=[CH2:1])[OH:2]
bonds: broken C1–H3; formed O2–H3
reaction energy: 25.4 ± 0.6 kcal/mol

reactant: CCCN[O:1][C:2](=O)[CH3:3]
product: CCCN[OH:1].O=[C:2]=[CH2:3]
bonds: broken O1–C2, C3–H4; formed O1–H4
reaction energy: 39.7 ± 0.6 kcal/mol

reactant: CC(=O)O[NH:2][CH2:1][CH2:3]C
product: CC(=O)O[N:2]=[CH2:1].C[CH3:3]
bonds: broken C1–C3, N2–H4; formed C3–H4
reaction energy: 17.6 ± 0.6 kcal/mol